Lowest calculated barriers found (electronic energies, gas phase; reactants and products apart; closed-shell steps only; from a machine-learned potential)

Reactant: OC1CC[SiH2]C([SiH3])=C1CF
Product: FC[C@]12O[C@H]1CC[SiH2][C@@H]2[SiH3]
Barrier: 65.6 ± 0.7 kcal/mol
Reaction energy: 7.8 ± 0.7 kcal/mol

Reactant: OC1CC[SiH2]C([SiH3])=C1CF
Product: CC1=C([SiH2]F)[SiH2]CCC1O
Barrier: 66.9 ± 0.7 kcal/mol
Reaction energy: -54.0 ± 0.7 kcal/mol

Reactant: OC1CC[SiH2]C([SiH3])=C1CF
Product: FCC1=C([SiH3])[SiH2]CC=C1.O
Barrier: 69.5 ± 0.7 kcal/mol
Reaction energy: 9.6 ± 0.7 kcal/mol

Reactant: OC1CC[SiH2]C([SiH3])=C1CF
Product: FCC1=CCC[SiH]=C1[SiH3].O
Barrier: 74.3 ± 0.7 kcal/mol
Reaction energy: 25.3 ± 0.7 kcal/mol

Reactant: OC1CC[SiH2]C([SiH3])=C1CF
Product: FCC1=CCC[SiH2]C1=[SiH2].O
Barrier: 84.4 ± 0.7 kcal/mol
Reaction energy: 23.7 ± 0.7 kcal/mol

Reactant: OC1CC[SiH2]C([SiH3])=C1CF
Product: O=CCC[SiH2]/C([SiH3])=C/CF
Barrier: 92.3 ± 0.7 kcal/mol
Reaction energy: 11.2 ± 0.7 kcal/mol

Reactant: OC1CC[SiH2]C([SiH3])=C1CF
Product: CC[SiH2]/C([SiH3])=C(\C=O)CF
Barrier: 93.2 ± 0.7 kcal/mol
Reaction energy: 9.7 ± 0.7 kcal/mol

Reactant: OO/C([S-])=N/Cc1ccc(Cl)cc1
Product: [O-]/C(=N/Cc1ccc(Cl)cc1)SO
Barrier: 29.6 ± 2.2 kcal/mol
Reaction energy: -43.7 ± 0.9 kcal/mol

Reactant: C=C(N)CN=O.N=CC=C=O
Product: NC1(CN=O)CC(=O)C=CN1
Barrier: 18.5 ± 0.8 kcal/mol
Reaction energy: -42.5 ± 0.8 kcal/mol

Reactant: C=C(N)CN=O.N=CC=C=O
Product: C=C(N)/C=N/OC(N)C=C=O
Barrier: 20.0 ± 0.8 kcal/mol
Reaction energy: -33.2 ± 0.8 kcal/mol

Reactant: C=C(N)CN=O.N=CC=C=O
Product: N/C(=C\N=O)CC(N)C=C=O
Barrier: 21.0 ± 0.8 kcal/mol
Reaction energy: -27.4 ± 0.8 kcal/mol

Reactant: C=C(N)CN=O.N=CC=C=O
Product: N=C(CN=O)CC(N)C=C=O
Barrier: 29.7 ± 0.8 kcal/mol
Reaction energy: -15.2 ± 0.8 kcal/mol

Reactant: C=C1O[C@](C)(OCN)[C@@H]1N
Product: C/C(=C/N)OCN.C=C=O
Barrier: 36.0 ± 0.7 kcal/mol
Reaction energy: 13.1 ± 0.7 kcal/mol

Reactant: C=C1O[C@](C)(OCN)[C@@H]1N
Product: C=C1OC(=C)C1N.NCO
Barrier: 71.0 ± 0.7 kcal/mol
Reaction energy: 26.0 ± 0.7 kcal/mol

Reactant: CN1C=C1SN.[BH2-]1C2CCS[NH+]12
Product: CN1CC1(SN)[S+]1CCC2[BH2-]N21
Barrier: 19.2 ± 0.9 kcal/mol
Reaction energy: -36.5 ± 0.9 kcal/mol

Reactant: CC(C)C1NC(=O)CNS1
Product: CC(C)C1N=C(O)CNS1
Barrier: 41.1 ± 0.7 kcal/mol
Reaction energy: 7.4 ± 0.7 kcal/mol

Reactant: CC(C)C1NC(=O)CNS1
Product: CC(C)/C=N/C(=O)CNS
Barrier: 62.4 ± 2.1 kcal/mol
Reaction energy: 19.8 ± 0.7 kcal/mol

Reactant: CC(C)C1NC(=O)CNS1
Product: CC(C)C1[NH2+]C([O-])=CNS1
Barrier: 79.3 ± 0.7 kcal/mol
Reaction energy: 42.7 ± 0.7 kcal/mol

Reactant: CC(C)C1NC(=O)CNS1
Product: CC(C)C(=N)SNCC=O
Barrier: 86.3 ± 0.7 kcal/mol
Reaction energy: 22.9 ± 0.7 kcal/mol

Reactant: CC(C)C1NC(=O)CNS1
Product: CNSC(N=C=O)C(C)C
Barrier: 105.2 ± 0.7 kcal/mol
Reaction energy: 9.4 ± 0.7 kcal/mol

Reactant: C=C(CCl)/C(Cl)=C(/O)C#CO
Product: OC1=C=C(O)C(Cl)=C(CCl)C1
Barrier: 25.9 ± 0.8 kcal/mol
Reaction energy: -16.9 ± 0.8 kcal/mol

Reactant: NC(N)=C1OCC1=S
Product: N=C(N)C1=C(S)CO1
Barrier: 15.0 ± 0.6 kcal/mol
Reaction energy: 7.9 ± 0.6 kcal/mol

Reactant: NC(N)=C1OCC1=S
Product: NC(N)=C1[C]SCO1
Barrier: 59.0 ± 2.1 kcal/mol
Reaction energy: 14.4 ± 0.6 kcal/mol

Reactant: ClCC1=CON1.OC1(CS)CC1
Product: SCC1(OC2(CCl)CON2)CC1
Barrier: 42.6 ± 0.9 kcal/mol
Reaction energy: -18.1 ± 0.8 kcal/mol

Reactant: C#C[C@](C)(O)[C@](N)(C=C)OC
Product: C#CC(C)(O)/C(N)=C\C.C=O
Barrier: 43.4 ± 0.8 kcal/mol
Reaction energy: 15.2 ± 0.8 kcal/mol

Reactant: C#C[C@](C)(O)[C@](N)(C=C)OC
Product: C#CC(C)(O)C(=N)C=C.CO
Barrier: 52.1 ± 0.8 kcal/mol
Reaction energy: 15.7 ± 0.8 kcal/mol

Reactant: C#C[C@](C)(O)[C@](N)(C=C)OC
Product: C#C[C@]1(C)O[C@@H](C)[C@]1(N)OC
Barrier: 77.1 ± 0.8 kcal/mol
Reaction energy: 5.6 ± 0.8 kcal/mol

Reactant: C#C[C@](C)(O)[C@](N)(C=C)OC
Product: C=C[C@](N)(OC)[C@@]1(C)OC1=C
Barrier: 78.4 ± 0.8 kcal/mol
Reaction energy: 2.5 ± 0.8 kcal/mol

Reactant: C#C[C@](C)(O)[C@](N)(C=C)OC
Product: C#CC(C)=O.C=CC(N)OC
Barrier: 90.6 ± 0.8 kcal/mol
Reaction energy: 15.0 ± 0.8 kcal/mol

Reactant: COC1(O)NCN1
Product: COC(=O)NCN
Barrier: 35.7 ± 0.5 kcal/mol
Reaction energy: -38.1 ± 0.5 kcal/mol

Reactant: COC1(O)NCN1
Product: CO.O=C1NCN1
Barrier: 36.7 ± 0.5 kcal/mol
Reaction energy: -4.3 ± 0.5 kcal/mol

Reactant: COC1(O)NCN1
Product: C=N.COC(=N)O
Barrier: 50.9 ± 0.5 kcal/mol
Reaction energy: 0.4 ± 0.5 kcal/mol

Reactant: C=CN=C=C(F)CC1CC1
Product: F/C(CC1CC1)=C1\CC=N1
Barrier: 34.0 ± 0.7 kcal/mol
Reaction energy: -9.7 ± 0.7 kcal/mol

Reactant: C=CN=C=C(F)CC1CC1
Product: CC1N=C1/C(F)=C/C1CC1
Barrier: 57.6 ± 0.7 kcal/mol
Reaction energy: -3.9 ± 0.7 kcal/mol

Reactant: C=CN=C=C(F)CC1CC1
Product: C=CCCC(F)=C=NC=C
Barrier: 70.3 ± 2.1 kcal/mol
Reaction energy: -6.2 ± 0.7 kcal/mol